Calculated reactions and barriers (gas phase, no zero-point energy; products apart; closed-shell steps only; machine-learned potential, ±0.6 kcal/mol)

C/C=C(/NC)[CH:1]([CH3:2])[OH:3] → C/C=C(/NC)[CH:1]=[CH2:2].[OH2:3] (loss of water): broken C1–O3, C2–H4; formed O3–H4; Ea = 68 kcal/mol; ΔE 13 kcal/mol

CN/C(=C/[CH3:1])[CH:2](C)[OH:3] → CN/C(C=[CH2:1])=[CH:2]\C.[OH2:3] (loss of water): broken C1–H4, C2–O3; formed O3–H4; Ea = 71 kcal/mol; ΔE 14 kcal/mol

CN/C(=C/[CH3:1])[CH:2](O)[CH3:3] → CN/C(C=[CH2:1])=[CH:2]\O.[CH4:3] (loss of methane): broken C1–H4, C2–C3; formed C3–H4; Ea = 81 kcal/mol; ΔE 17 kcal/mol

C/C=C(/NC)[CH:1]([CH3:2])[OH:3] → C/C=C(/NC)[CH:1]=[O:3].[CH4:2] (loss of methane): broken C1–C2, O3–H4; formed C2–H4; Ea = 87 kcal/mol; ΔE 8 kcal/mol

C/C=[C:1](/NC)[CH:2](C)[OH:3] → C/C=[CH:1]/NC.C[CH:2]=[O:3] (loss of acetaldehyde): broken C1–C2, O3–H4; formed C1–H4; Ea = 97 kcal/mol; ΔE 17 kcal/mol